Loss of hydrogen sulfide, calculated (gas phase, electronic energies; products apart; closed-shell steps only; machine-learned potential)

barrier, reaction energy in kcal/mol
C[C@H](O)/C=C/[C@H](O)S | CC(O)/C=C/C=O.S | 41.6 ± 0.6 | +7.4 ± 0.6
SCCCl | C=CCl.S | 77.9 ± 0.3 | +22.4 ± 0.3
CC1=C(S)OC1S | CC1=COC1=S.S | 53.9 ± 0.5 | +15.9 ± 0.5
C=C(CC)C(N)(S)C#CO | C=C(CC)C(=N)C#CO.S | 31.8 ± 0.7 | +7.3 ± 0.7
C[C@H](Cl)[C@](O)(S)Cl | CC(Cl)C(=O)Cl.S | 46.9 ± 0.5 | +5.5 ± 0.5
CN1C[C@H](N)[C@@](C)(S)O1 | C=C1ON(C)CC1N.S | 55.5 ± 0.6 | +19.8 ± 0.7